Hydrogen shift, calculated (gas phase, no zero-point energy; closed-shell steps only)

barrier in kJ/mol
C[C@H]1S[C@H](C)[C@@H](C)NC1=O | CC1=C([O-])[NH2+][C@H](C)[C@@H](C)S1 | 313 ± 3
CCC1CC=C(N)C1=S | CCC1=C([S-])C(=[NH2+])CC1 | 309 ± 3
CNC[C@H]1C2=CC[C@H]2NN1C | CNCC1C2=CC[C-]2N[NH+]1C | 316 ± 3
C=C1CSC=C(C)O1 | C=C1[CH-][S+]=CC(C)O1 | 226 ± 3
CN1CC=CNC1 | C[NH+]1CC=C[N-]C1 | 232 ± 2
CC12CCNC1=C(O)CO2 | C[C@]12CC=[NH+][C-]1[C@H](O)CO2 | 298 ± 3
C[C@H]1C[C@H]2COC=C21 | CC1CC2=C1[CH-][OH+]C2 | 360 ± 1
CC1=C(CO)CC(O)O1 | CC1=C(CO)[CH-]C(O)[OH+]1 | 376 ± 2
C=C1C(=S)NCC1N | C=C1C(=S)[NH2+]C[C-]1N | 352 ± 2
CNC[C@H]1C2=CC[C@H]2NN1C | CNC[C@H]1C2=C[CH-][C@H]2[NH2+]N1C | 273 ± 3